[R]C=C with ethanol (addition): computed barriers against R (gas phase, electronic energies; relative to separate molecules; closed-shell steps only; lowest routes found; ±0.014 eV)

R = isopropyl: C=CC(C)C.CCO → CCOC(C)C(C)C

| R | barrier (eV) | reaction energy (eV) |
|---|---|---|
| dimethylphosphino | 2.29 | -0.73 |
| oxiranyl | 2.32 | -0.81 |
| phenoxy | 1.94 | -1.07 |
| propargyl | 2.25 | -0.87 |
| isopropyl | 2.14 | -0.81 |
| carboxy | 2.46 | -0.73 |
| cyclobutyl | 2.17 | -0.83 |
| isopropenyl | 2.27 | -0.69 |
| chloro | 2.28 | -1.08 |